Calculated reactions, lowest barriers found (gas phase, no zero-point energy; reactants and products apart; machine-learned potential)

C#[N+][O-].CC#CC1=CC(=O)C=CC1=O
→ CC#C[C@@]12C=NO[C@@H]1C(=O)C=CC2=O: barrier 53 ± 4 kJ/mol; ΔE -128 ± 4 kJ/mol  ([3+2] cycloaddition)
→ CC#CC1(C=[N+]=O)C=C([O-])C=CC1=O: barrier 106 ± 9 kJ/mol; ΔE 96 ± 10 kJ/mol  (addition)

O=C1C=CC(=O)C=C1.c1ccoc1
→ O=C1C=CC(=O)[C@H]2[C@@H]1[C@@H]1C=C[C@H]2O1: barrier 71 ± 2 kJ/mol; ΔE -38 ± 2 kJ/mol  ([4+2] cycloaddition)
→ O=C1/C=C\C(=O)[C@@H]2OC=C[C@@H]2/C=C\1: barrier 305 ± 2 kJ/mol; ΔE 39 ± 2 kJ/mol
→ O=C1C=CC(O)=CC1c1ccco1: barrier 330 ± 2 kJ/mol; ΔE -53 ± 2 kJ/mol  (addition)

CC1=CC(=O)C=CC1=O.c1ccoc1
→ CC1=CC(=O)[C@@H]2[C@H](C1=O)[C@@H]1C=C[C@H]2O1: barrier 67 ± 2 kJ/mol; ΔE -37 ± 2 kJ/mol  ([4+2] cycloaddition)
→ C[C@@]12C(=O)C=CC(=O)[C@@H]1[C@@H]1C=C[C@H]2O1: barrier 79 ± 3 kJ/mol; ΔE -26 ± 2 kJ/mol  ([4+2] cycloaddition)
→ CC1=CC2=C[C@@H](C1=O)[C@@H]1C=CO[C@@H]1O2: barrier 268 ± 2 kJ/mol; ΔE 200 ± 2 kJ/mol  ([4+2] cycloaddition)
→ C[C@@]1([C@@H]2C=C=CO2)CC(=O)C=CC1=O: barrier 396 ± 3 kJ/mol; ΔE 219 ± 2 kJ/mol  (addition)

O=C1C=CC(=O)C(O)=C1.c1ccoc1
→ O=C1C=CC(=O)[C@@H]([C@H]2C=COC2)C1=O: barrier 158 ± 2 kJ/mol; ΔE 13 ± 2 kJ/mol  (addition)
→ O=C1C(O)=CC2=C[C@@H]1[C@@H]1OC=C[C@@H]1O2: barrier 259 ± 3 kJ/mol; ΔE 213 ± 2 kJ/mol  ([4+2] cycloaddition)
→ O=C1C=CC2=C(O)[C@@H]1[C@@H]1C=CO[C@@H]1O2: barrier 272 ± 2 kJ/mol; ΔE 220 ± 2 kJ/mol  ([4+2] cycloaddition)

N#CC1=CC(=O)C=CC1=O.c1ccoc1
→ N#CC1=CC(=O)[C@@H]2[C@H](C1=O)[C@@H]1C=C[C@H]2O1: barrier 60 ± 4 kJ/mol; ΔE -38 ± 4 kJ/mol  ([4+2] cycloaddition)
→ O=C1C=CC(=O)[C@@H]2C1=C=N[C@H]1OC=C[C@@H]21: barrier 156 ± 4 kJ/mol; ΔE 100 ± 4 kJ/mol  ([4+2] cycloaddition)
→ O=C1C=CC(=O)[C@@H]2C1=C=N[C@@H]1OC=C[C@H]21: barrier 156 ± 4 kJ/mol; ΔE 105 ± 4 kJ/mol  ([4+2] cycloaddition)
→ N=C=C1C(=O)C=CC(=O)C1c1ccco1: barrier 194 ± 4 kJ/mol; ΔE -9 ± 4 kJ/mol  (addition)
→ N#CC1=C2C=CC(=O)[C@@H]1[C@@H]1C=CO[C@@H]1O2: barrier 224 ± 4 kJ/mol; ΔE 163 ± 4 kJ/mol  ([4+2] cycloaddition)
→ N#CC1=CC2=C[C@@H](C1=O)[C@H]1OC=C[C@H]1O2: barrier 242 ± 4 kJ/mol; ΔE 197 ± 4 kJ/mol  ([4+2] cycloaddition)
→ N#CC1=CC(=O)[C@@H]2C=C1O[C@@H]1OC=C[C@@H]12: barrier 258 ± 4 kJ/mol; ΔE 184 ± 4 kJ/mol  ([4+2] cycloaddition)
→ N#CC1=C=C(OC2C=COC2)C=CC1=O: barrier 306 ± 5 kJ/mol; ΔE 216 ± 4 kJ/mol  (addition)

NN.O=C1C=CC(=O)C(Cl)=C1
→ NNC1(O)C=CC(=O)C(Cl)=C1: barrier 133 ± 3 kJ/mol; ΔE -40 ± 3 kJ/mol  (addition)
→ NNC1(Cl)CC(=O)C=CC1=O: barrier 161 ± 3 kJ/mol; ΔE -92 ± 3 kJ/mol  (addition)
→ NNC1C=C(O)C=C(Cl)C1=O: barrier 238 ± 4 kJ/mol; ΔE -34 ± 3 kJ/mol  (addition)
→ NNC1C=C(O)C(Cl)=CC1=O: barrier 242 ± 3 kJ/mol; ΔE -35 ± 3 kJ/mol  (addition)
→ C=CC(=O)/C=C(/Cl)C(=O)NN: barrier 274 ± 3 kJ/mol; ΔE -41 ± 3 kJ/mol

C=C(C)C1=CC(=O)C=CC1=O.NN
→ C=C(C)C1=C([O-])C=CC(=O)C1[NH2+]N: barrier 64 ± 4 kJ/mol; ΔE 55 ± 4 kJ/mol  (addition)
→ C=C(C)C1(NN)CC(=O)C=CC1=O: barrier 174 ± 4 kJ/mol; ΔE -57 ± 4 kJ/mol  (addition)

O=C1C=CC(=O)C(CCO)=C1.[N-]=[N+]=N
→ O=C1C(CCO)=CC(=O)[C@@H]2N=NN[C@H]12: barrier 70 ± 4 kJ/mol; ΔE -71 ± 4 kJ/mol  ([3+2] cycloaddition)
→ O=C1C=CC(=O)[C@@]2(CCO)N=NN[C@@H]12: barrier 84 ± 4 kJ/mol; ΔE -69 ± 4 kJ/mol  ([3+2] cycloaddition)
→ O=C1C=CC(=O)[C@@]2(CCO)NN=N[C@@H]12: barrier 90 ± 4 kJ/mol; ΔE -64 ± 4 kJ/mol  ([3+2] cycloaddition)
→ [N-]=[N+]=NC1CC(=O)C(CCO)=CC1=O: barrier 123 ± 4 kJ/mol; ΔE -54 ± 4 kJ/mol  (addition)
→ N=NN1[C@@H]2C(=O)C=CC(=O)[C@@]21CCO: barrier 179 ± 4 kJ/mol; ΔE 67 ± 4 kJ/mol  ([2+1] cycloaddition)

O=C1C=CC(=O)C([SiH3])=C1.[N-]=[N+]=N
→ O=C1C=CC(=O)[C@@]2([SiH3])N=NN[C@@H]12: barrier 74 ± 4 kJ/mol; ΔE -61 ± 4 kJ/mol  ([3+2] cycloaddition)
→ O=C1C=CC(=O)[C@@]2([SiH3])NN=N[C@@H]12: barrier 79 ± 4 kJ/mol; ΔE -62 ± 4 kJ/mol  ([3+2] cycloaddition)
→ O=C1C=CC2(C=C1[SiH3])NN=NO2: barrier 116 ± 4 kJ/mol; ΔE 49 ± 4 kJ/mol  ([3+2] cycloaddition)
→ [N-]=[N+]=N[C@@H]1C(=O)C=CC(=O)[C@H]1[SiH3]: barrier 118 ± 4 kJ/mol; ΔE -39 ± 4 kJ/mol  (addition)
→ N#N.O=C1C([SiH3])=CC(=O)[C@@H]2N[C@H]12: barrier 146 ± 4 kJ/mol; ΔE -209 ± 4 kJ/mol
→ N#N.N[SiH2]C1=CC(=O)C=CC1=O: barrier 149 ± 4 kJ/mol; ΔE -391 ± 4 kJ/mol
→ N#[N+]NC1([O-])C=CC(=O)C([SiH3])=C1: barrier 178 ± 4 kJ/mol; ΔE 165 ± 4 kJ/mol  (addition)

O=C1C=CC(=O)C=C1.[N-]=[N+]=N
→ O=C1C=CC(=O)[C@@H]2N=NN[C@H]12: barrier 79 ± 3 kJ/mol; ΔE -68 ± 3 kJ/mol  ([3+2] cycloaddition)
→ [N-]=[N+]=NC1(O)C=CC(=O)C=C1: barrier 93 ± 3 kJ/mol; ΔE -15 ± 3 kJ/mol  (addition)
→ [N-]=[N+]=NC1CC(=O)C=CC1=O: barrier 125 ± 3 kJ/mol; ΔE -52 ± 3 kJ/mol  (addition)
→ N=N/N=C/C1C(=O)C=CC1=O: barrier 264 ± 9 kJ/mol; ΔE 9 ± 3 kJ/mol

Br.C[Si](C)(C)C1=CC(=O)C=CC1=O
→ C[Si](C)(C)C1=CC(=O)C=CC1(O)Br: barrier 69 ± 4 kJ/mol; ΔE -18 ± 4 kJ/mol  (addition)
→ C=CC(=O)/C=C(\C(=O)Br)[Si](C)(C)C: barrier 200 ± 4 kJ/mol; ΔE 22 ± 4 kJ/mol

Br.C=CCC1=CC(=O)C=CC1=O
→ CC(Br)CC1=CC(=O)C=CC1=O: barrier 125 ± 4 kJ/mol; ΔE -102 ± 4 kJ/mol  (addition)
→ C=CCC1(Br)CC(=O)C=CC1=O: barrier 150 ± 4 kJ/mol; ΔE -53 ± 4 kJ/mol  (addition)
→ O=C1C=CC(=O)C(CCCBr)=C1: barrier 158 ± 4 kJ/mol; ΔE -92 ± 4 kJ/mol  (addition)
→ C=CCC1=CC(=O)CC(Br)C1=O: barrier 171 ± 4 kJ/mol; ΔE -58 ± 4 kJ/mol  (addition)
→ C=CCC1=CC(=O)C(Br)CC1=O: barrier 173 ± 4 kJ/mol; ΔE -58 ± 4 kJ/mol  (addition)
→ C=CC[C@@H]1C(=O)C=CC(=O)[C@H]1Br: barrier 177 ± 4 kJ/mol; ΔE -44 ± 4 kJ/mol  (addition)